Loss of carbon dioxide: 4 computed examples (gas phase, no zero-point energy; closed-shell steps only)

(barrier; kcal/mol)
C[C@@]1(C(=O)O)C=CC[C@@H](S)C1>>C[C@H]1C=CC[C@@H](S)C1.O=C=O  78.0 ± 0.8
O=CC(CO)C(=O)O>>O/C=C/CO.O=C=O  25.9 ± 0.3
O=C(O)CSCCl>>CSCCl.O=C=O  78.2 ± 0.5
C[C@@]1(C(=O)O)C=CC[C@@H](S)C1>>CC1=CCCC(S)C1.O=C=O  46.3 ± 0.8